Loss of hydrogen chloride: 12 computed examples (electronic energies, gas phase; closed-shell steps only; machine-learned potential, ±0.6 kcal/mol)

(barrier; kcal/mol)
C/N=C1/CC1Cl | CN=C1C=C1.Cl | 73
CCCOC(/C=C/Cl)SC | C#CC(OCCC)SC.Cl | 82
C=C(Cl)/C(OC)=C(/C)F | C=C=C(OC)C(=C)F.Cl | 58
C=NC1(Cl)C=C(C)CC1=O | C=NC1=CC(C)=CC1=O.Cl | 32
O/C=C/C(Cl)CBr | Cl.O/C=C/C=C\Br | 47
C[C@]1(Cl)O[C@H](N)C[C@@H]1Cl | CC1=C(Cl)CC(N)O1.Cl | 32
C=C[C@H](C)[C@H](Cl)CCC | C=CC(C)/C=C\CC.Cl | 59
C[C@H]1CC(=O)[C@@]1(O)Cl | CC1CC(=O)C1=O.Cl | 38
C=C[C@H](C)[C@H](Cl)CCC | C=CC(C)/C=C/CC.Cl | 57
C/N=C1/CC1Cl | C=NC1=CC1.Cl | 68
C[C@H](N)C[C@H](CO)CSCl | C[C@H](N)C[C@@H](C=S)CO.Cl | 61
CN(C=N)C(Cl)CO | CN(C=N)/C=C/O.Cl | 34